Calculated reactions, lowest barriers found (gas phase, electronic energies; reactants and products apart; closed-shell steps only)

reaction, barrier, reaction energy (eV)
CS.CSC(=O)CC(C)C >> CSC(O)(CC(C)C)SC  1.85 ± 0.03  0.07 ± 0.03
CS.CSC(=O)CC(C)C >> CC(C)CC(=O)CS.CS  3.09 ± 0.03  0.34 ± 0.03
CS.CSC(=O)CC(C)C >> CC(C)C.CSC(=O)SC  3.40 ± 0.03  -0.15 ± 0.03
CS.CSC(=O)CC(C)C >> CC(C)CC=O.CSSC  3.53 ± 0.09  0.36 ± 0.03
CS.CSC(=O)CC(C)C >> CSC(O)(CS)CC(C)C  3.58 ± 0.03  -0.06 ± 0.03
CS.CSC(=O)CC(C)C >> CSOC(CC(C)C)SC  3.98 ± 0.03  0.69 ± 0.03
COCC(=O)SC.CS >> COCC(O)(SC)SC  1.70 ± 0.03  -0.17 ± 0.03
COCC(=O)SC.CS >> COCC(=O)CS.CS  2.85 ± 0.03  0.34 ± 0.03
COCC(=O)SC.CS >> COC.CSC(=O)SC  3.31 ± 0.03  -0.16 ± 0.03
CS.CSC(=O)CN(C)C >> CSC(O)(CN(C)C)SC  1.88 ± 0.03  -0.16 ± 0.03
CS.CSC(=O)CN(C)C >> CN(C)CC(=O)CS.CS  3.12 ± 0.03  0.34 ± 0.03
CS.CSC(=O)CN(C)C >> CN(C)CC=O.CSSC  3.33 ± 0.09  0.37 ± 0.03
CS.CSC(=O)COC(F)(F)F >> CSC(O)(COC(F)(F)F)SC  1.72 ± 0.04  -0.20 ± 0.04
CS.CSC(=O)COC(F)(F)F >> COC(F)(F)F.CSC(=O)SC  3.26 ± 0.04  -0.30 ± 0.04
CS.CSC(=O)COC(F)(F)F >> CSC(O)(CS)COC(F)(F)F  3.33 ± 0.04  -0.22 ± 0.04
C=CCC(=O)SC.CS >> C=CCC(O)(SC)SC  1.82 ± 0.03  -0.05 ± 0.03
C=CCC(=O)SC.CS >> CSCCCC(=O)SC  2.26 ± 0.09  -1.05 ± 0.03
C=CCC(=O)SC.CS >> C=CCC=O.CSSC  3.32 ± 0.09  0.35 ± 0.03
CS.CSC(=O)CB(O)O >> CB(O)O.CSC(=O)SC  3.12 ± 0.03  -0.23 ± 0.03
CS.CSC(=O)CC=O >> CSC(O)(CC=O)SC  1.72 ± 0.03  -0.13 ± 0.03
CS.CSC(=O)CC=O >> CSC(C)=O.O=CCS  3.76 ± 0.03  -0.10 ± 0.03
CS.CSC(=O)CCCl >> CSC(O)(CCCl)SC  1.70 ± 0.03  0.09 ± 0.03
CS.CSC(=O)CCCl >> CS.O=C(CS)CCCl  3.01 ± 0.03  0.33 ± 0.03
CS.CSC(=O)CCCl >> CCCl.CSC(=O)SC  3.14 ± 0.03  -0.22 ± 0.03
CS.CSC(=O)CCCl >> CSSC.O=CCCCl  3.37 ± 0.09  0.33 ± 0.03
CS.CSC(=O)CS >> CS.O=C(CS)CS  2.91 ± 0.02  0.36 ± 0.02
CS.CSC(=O)CS >> CSCC(=O)SC.S  3.16 ± 0.09  -0.15 ± 0.02
CS.CSC(=O)CS >> CSC(O)(CS)CS  3.45 ± 0.02  -0.22 ± 0.02
CCCC(=O)SC.CS >> CCCC(O)(SC)SC  1.70 ± 0.03  -0.03 ± 0.03
CCCC(=O)SC.CS >> CCCC(=O)CS.CS  3.02 ± 0.03  0.34 ± 0.03
CCCC(=O)SC.CS >> CCCC(OSC)SC  3.46 ± 0.09  0.67 ± 0.03
CS.CSC(=O)CC#N >> CSC(O)(CC#N)SC  1.70 ± 0.03  -0.14 ± 0.03
CS.CSC(=O)CC#N >> CSC(=N)CC(=O)SC  2.13 ± 0.03  -0.49 ± 0.03
CS.CSC(=O)CC#N >> CSN[C]CC(=O)SC  2.73 ± 0.03  1.69 ± 0.03
CS.CSC(=O)CC#N >> CS.N#CCC(=O)CS  3.10 ± 0.03  0.29 ± 0.03
CS.CSC(=O)CC#N >> CC#N.CSC(=O)SC  3.19 ± 0.03  -0.41 ± 0.03
CO.CSC(=O)CC(C)(C)C >> COC(=O)CC(C)(C)C.CS  1.69 ± 0.03  -0.24 ± 0.03
CO.CSC(=O)CC(C)(C)C >> COC(O)(CC(C)(C)C)SC  1.73 ± 0.03  0.08 ± 0.03